Calculated reaction path (electronic energies, gas phase; ±0.6 kcal/mol)

C/C=C(/NC)C(C)OC → C/C=C(\CC)NC.C=O (loss of formaldehyde)

Start (Å)
C 2.26 -0.44 -0.18
C 0.91 -1.02 0.14
C -0.24 -0.33 0.23
N -1.48 -0.94 0.45
C -1.52 -2.31 0.89
C -0.36 1.18 0.07
C 0.27 1.93 1.23
O 0.22 1.68 -1.12
C -0.40 1.15 -2.28
H 2.20 0.58 -0.52
H 2.92 -0.48 0.69
H 2.75 -1.03 -0.96
H 0.88 -2.09 0.31
H -2.12 -0.34 0.95
H -2.55 -2.58 1.11
H -0.90 -2.50 1.78
H -1.17 -2.97 0.09
H -1.44 1.41 0.04
H 0.12 3.00 1.10
H -0.17 1.61 2.17
H 1.34 1.73 1.27
H -1.47 1.38 -2.28
H -0.27 0.07 -2.34
H 0.07 1.63 -3.13

Saddle point (Å), 56 kcal/mol above the start
C 2.07 -0.34 -0.25
C 0.63 -0.78 -0.21
C -0.40 -0.19 0.54
N -1.65 -0.84 0.53
C -1.70 -2.29 0.55
C -0.45 1.19 0.73
C 0.64 2.11 1.19
O -0.56 1.74 -1.18
C -0.22 0.87 -2.08
H 2.17 0.68 -0.59
H 2.54 -0.42 0.73
H 2.62 -0.98 -0.94
H 0.50 -1.84 -0.41
H -2.27 -0.43 1.22
H -2.72 -2.59 0.80
H -1.02 -2.73 1.28
H -1.47 -2.70 -0.43
H -1.44 1.57 0.97
H 0.57 3.05 0.65
H 0.50 2.32 2.25
H 1.64 1.71 1.06
H -1.02 0.43 -2.68
H 0.18 -0.23 -1.42
H 0.72 1.05 -2.62

Product (Å), 12 kcal/mol from the start
C 2.08 0.04 -0.65
C 0.89 -0.89 -0.45
C -0.31 -0.36 0.32
N -1.50 -1.04 -0.03
C -1.48 -2.50 0.02
C -0.37 0.67 1.18
C 0.69 1.64 1.60
O -0.20 2.86 -1.53
C -0.97 1.93 -1.52
H 1.77 1.03 -0.97
H 2.67 0.14 0.26
H 2.73 -0.38 -1.41
H 1.22 -1.82 0.02
H -2.26 -0.69 0.54
H -2.48 -2.87 -0.18
H -1.15 -2.89 0.99
H -0.82 -2.89 -0.75
H -1.35 0.86 1.60
H 0.78 2.47 0.90
H 0.43 2.06 2.57
H 1.67 1.19 1.70
H -1.95 2.00 -1.03
H 0.51 -1.18 -1.43
H -0.75 0.98 -2.02

Changing bonds at start, saddle and product (Å; atoms numbered as listed): C6-O8 1.41, 1.99, 3.49; C9-H23 1.09, 1.34, 3.44; C2-H23 2.96, 1.40, 1.09